Computed reactions and their energies (electronic energies, gas phase; relative to separate molecules; closed-shell steps only; ±3 kJ/mol)

C1SS[C@@H]2C[C@H]12.C=NC[SiH3]
  [SiH3]CNC[C@H]1[C@@H]2CSS[C@H]12   ΔE -79 kJ/mol